Easiest reactions found, calculated (electronic energies, gas phase; products apart; from a machine-learned potential, ±0.6 kcal/mol)

**C=CC(CF)OC=N**
  O=CNC/C=C/CF   activation energy 39.6 kcal/mol, ΔE = -15.9 kcal/mol  ([3,3] sigmatropic shift)
  C=C/C=C\F.NC=O   activation energy 49.0 kcal/mol, ΔE = -0.8 kcal/mol
  C/C=C/CF.N=C=O   activation energy 52.2 kcal/mol, ΔE = -10.6 kcal/mol  (loss of isocyanic acid)
  O=CN[C@@H]1C[C@H]1CF   activation energy 57.4 kcal/mol, ΔE = -10.5 kcal/mol
  C=C=CCF.NC=O   activation energy 60.3 kcal/mol, ΔE = +14.4 kcal/mol